Calculated relative energies of isomers, eV (gas phase, no zero-point energy; best shapes found; machine-learned potential, ±0.03 eV)

isomer,energy
O=C=C(C#C/C=N/O)C(O)=S,0.00
O=CC(=C=S)C#C/C(O)=N/O,0.43
O=CC(=C=C=C=NO)C(O)=S,1.00
O=Cc1c#c/c(=N/O)sc1O,1.26

isomer,energy
CCc1cc(=N)n(C)o1,0.00
CCC(=O)/C=C1/NN1C,0.85
C=C(CC)ON(C)C#N,1.12

isomer,energy
C=C(F)C#[N+][O-],0.00
O=NC1=C(F)C1,2.22
[O-][N+]1=C2CC21F,2.47

isomer,energy
CN=P12CCC(O)(NC1)O2,0.00
CCP1CNC(=O)ON1C,1.34
CN(O)P1CCC(=O)NC1,1.43
CN1OC(=O)CCP1CN,1.55
CN1OC2(O)CCP1CN2,1.81
CN(O)P1CCC(O)=NC1,1.89